Lowest calculated barriers found (electronic energies, gas phase; relative to separate molecules; products apart, ions in contact)

# CN=[N+]=[N-].CSCC(=O)Cl

| product | barrier (eV) | reaction energy (eV) | kind |
|---|---|---|---|
| CSCC1(Cl)ON=NN1C | 0.95 ± 0.03 | +0.29 ± 0.03 | [3+2] cycloaddition |
| C/N=N/N=S(/C)CC(=O)Cl | 1.33 ± 0.03 | +1.09 ± 0.03 | addition |
| CSCC1(Cl)N=NN(C)O1 | 1.52 ± 0.03 | +0.85 ± 0.03 | [3+2] cycloaddition |
| CN=[N+]=NCC(=O)Cl.C[S-] | 2.87 ± 0.09 | +2.62 ± 0.09 | substitution at carbon |
| C=N/N=N/C.O=C(Cl)CS | 2.88 ± 0.09 | +0.76 ± 0.03 |  |

# COO.O=C(Cl)COC(F)(F)F

| product | barrier (eV) | reaction energy (eV) | kind |
|---|---|---|---|
| COOC(=O)COC(F)(F)F.Cl | 1.18 ± 0.04 | -0.41 ± 0.04 |  |
| COC(Cl)(COC(F)(F)F)OO | 2.75 ± 0.04 | -0.27 ± 0.04 |  |

# CC(=O)Cl.COO

| product | barrier (eV) | reaction energy (eV) | kind |
|---|---|---|---|
| COOC(C)=O.Cl | 0.90 ± 0.02 | -0.42 ± 0.02 |  |
| COOC(C)(O)Cl | 1.64 ± 0.02 | -0.30 ± 0.02 | addition |

# C=COC.CN(C)CC(=O)Cl

| product | barrier (eV) | reaction energy (eV) | kind |
|---|---|---|---|
| COCCO/C(Cl)=C\N(C)C | 2.11 ± 0.03 | +0.36 ± 0.03 | addition |
| COCC[N+](C)(C)/C=C(\[O-])Cl | 2.15 ± 0.04 | +0.27 ± 0.03 | addition |

# C=COC.O=CCC(=O)Cl

| product | barrier (eV) | reaction energy (eV) | kind |
|---|---|---|---|
| COC(C)O/C=C/C(=O)Cl | 1.04 ± 0.03 | -0.88 ± 0.03 | addition |
| COC(C)O/C(Cl)=C/C=O | 1.12 ± 0.03 | -0.28 ± 0.03 | addition |
| COCCO/C=C/C(=O)Cl | 1.77 ± 0.03 | -0.45 ± 0.03 | addition |
| COCCO/C(Cl)=C\C=O | 1.91 ± 0.03 | +0.10 ± 0.03 | addition |

# C=COC.O=C(Cl)CCF

| product | barrier (eV) | reaction energy (eV) | kind |
|---|---|---|---|
| COC(C)O/C(Cl)=C\CF | 1.40 ± 0.03 | -0.04 ± 0.03 | addition |
| COCCO/C(Cl)=C\CF | 2.26 ± 0.03 | +0.38 ± 0.03 | addition |
| COC(Cl)(CC=O)CCF | 2.86 ± 0.03 | -0.60 ± 0.03 |  |